[1,5] hydrogen shift: 6 computed examples (electronic energies, gas phase; closed-shell steps only; from a machine-learned potential)

(reaction energy; kJ/mol)
CC(C)=C(O)C#C[SiH2]OCl | C=C(C)C(O)=C=C[SiH2]OCl | 33 ± 3
C/C=C1\NNC(C)C1=O | C=CC1=C(O)C(C)NN1 | 59 ± 3
CC(C)(ON)/C(NN)=C(/O)F | CC(C)(O[NH-])/C(=[NH+]\N)C(O)F | 201 ± 9
C=C=CC(=O)CC(C)O | C#C/C=C(\O)CC(C)O | 34 ± 2
CSCCC(=O)/C(N)=C(/C)O | CSCC/C(O)=C(\N)C(C)=O | 1 ± 3
Cc1ocnc1C#N | C=C1OCN=C1C#N | 90 ± 2